Calculated reactions, lowest barriers found (gas phase, electronic energies; reactants and products apart; closed-shell steps only)

Reactions of CCOC(O)/C=N\C

| product | reaction energy (eV) | barrier (eV) |
|---|---|---|
| C/N=C\C=O.CCO | 0.68 ± 0.02 | 2.07 ± 0.02 |
| CC=O.CN/C=C/O | 0.56 ± 0.02 | 2.44 ± 0.02 |
| C=N/C=C\OCC.O | 0.59 ± 0.02 | 3.15 ± 0.02 |
| CCO.CN=C=CO | 1.43 ± 0.02 | 3.50 ± 0.02 |
| CN[C@@H]1CCO[C@@H]1O | -0.67 ± 0.02 | 4.01 ± 0.02 |

---

Reactions of NC/C=C/C(=O)O

| product | reaction energy (eV) | barrier (eV) |
|---|---|---|
| OC(O)=CC1CN1 | 1.26 ± 0.02 | 2.73 ± 0.02 |
| NCC=C=C(O)O | 1.92 ± 0.02 | 3.32 ± 0.02 |
| NCC=C=C=O.O | 2.21 ± 0.02 | 3.61 ± 0.02 |

---

Reactions of CC(C)(S)/C=C(\C#N)OCN

| product | reaction energy (eV) | barrier (eV) |
|---|---|---|
| C=N.CC(C)(S)CC(=O)C#N | 0.46 ± 0.03 | 1.63 ± 0.03 |
| CC1(C)CC(C#N)(OCN)S1 | -0.29 ± 0.03 | 2.14 ± 0.09 |
| CC1(C)SC1C(=C=N)OCN | 1.01 ± 0.03 | 2.26 ± 0.03 |
| CC1(C)S[C@@H]1[C@H](C#N)OCN | -0.15 ± 0.03 | 2.72 ± 0.03 |
| CC1(C)C=C(OCN)C(=N)S1 | -0.58 ± 0.03 | 2.75 ± 0.03 |

---

Reactions of C=C/C=C/C(N)=N\CN

| product | reaction energy (eV) | barrier (eV) |
|---|---|---|
| C=CC1C=C(N)[N-]C[NH2+]1 | 1.36 ± 0.03 | 1.59 ± 0.03 |
| C=C/C=C/C(=N)N.C=N | 0.76 ± 0.03 | 2.64 ± 0.03 |

---

Reactions of C1=NCCC=1OC1=CC1

| product | reaction energy (eV) | barrier (eV) |
|---|---|---|
| C1C[C-]2[O+]=C3CC3C2=N1 | -2.23 ± 0.09 | 0.35 ± 0.09 |
| O=C1CCN=C1C1=CC1 | -3.99 ± 0.09 | 0.77 ± 0.09 |
| N#CC1(OC2=CC2)CC1 | -2.51 ± 0.09 | 0.81 ± 0.09 |
| C1=CC1=[O+][C-]1C=NCC1 | -0.51 ± 0.09 | 1.25 ± 0.09 |

---

Reactions of CC(O)CCBr.ClC1CCS1

| product | reaction energy (eV) | barrier (eV) |
|---|---|---|
| CC(=O)CCBr.CCC(S)Cl | -0.57 ± 0.03 | 2.57 ± 0.03 |
| C[C@@](O)(CCBr)[C@H](Cl)CCS | -1.04 ± 0.03 | 2.83 ± 0.09 |

---

Reactions of N#COC(F)(Cl)CCC=N

| product | reaction energy (eV) | barrier (eV) |
|---|---|---|
| N=C=O.N=CC/C=C(\F)Cl | -0.04 ± 0.03 | 1.87 ± 0.03 |
| N=CCCC(F)(Cl)N=C=O | -1.11 ± 0.03 | 2.69 ± 0.03 |
| Cl.N#CO/C(F)=C\CC=N | 1.17 ± 0.03 | 2.85 ± 0.03 |
| F.N#CO/C(Cl)=C\CC=N | 1.05 ± 0.03 | 3.25 ± 0.03 |
| N=C[C@@H]1C[C@@](F)(Cl)OC1=N | -1.03 ± 0.03 | 3.55 ± 0.03 |
| N#COC(F)(CCl)CC=N | 0.06 ± 0.03 | 4.01 ± 0.03 |
| C#N.CCC(F)(Cl)OC#N | 0.37 ± 0.03 | 4.51 ± 0.03 |

---

Reactions of C=CC(S)(S)Br.CC(O)(F)CF

| product | reaction energy (eV) | barrier (eV) |
|---|---|---|
| CC(F)(CF)OCCC(S)(S)Br | -0.59 ± 0.04 | 2.39 ± 0.04 |
| C[C@@H](O[C@@](C)(F)CF)C(S)(S)Br | -0.62 ± 0.04 | 2.41 ± 0.04 |